Isomers by computed energy, kcal/mol (gas phase, electronic energies; best shapes found; ±0.7 kcal/mol)

[N-]=[N+]=NC1CCC(=O)O1 < O=C(O)CC1C=NN=N1 < [N-]=[N+]=N/C=C/CC(=O)O < N=NN=C=CCC(=O)O
0.0, 1.3, 9.1, 34.9

O=[N+]([O-])/C=C/OP(=O)(O)O < O=NO/C=C/OP(=O)(O)O < O=P(O)(O)OC1C=[N+]([O-])O1 < O=P(O)(O)OC=C=[N+]([O-])O
0.0, 2.1, 15.8, 33.4